Computed reactions, easiest found (gas phase, no zero-point energy; products apart; machine-learned potential, ±0.6 kcal/mol)

C[C@@](Br)(C(N)=O)[C@H](F)S

| product | barrier (kcal/mol) | reaction energy (kcal/mol) |
|---|---|---|
| C[C@]1(Br)[C@H](F)S[C@@]1(N)O | 32.2 | 18.4 |
| C[C@]1(Br)[C@H](F)S[C@]1(N)O | 33.9 | 18.7 |
| C/C(Br)=C(/N)O.FC=S | 44.3 | 43.3 |
| CC(Br)(C=S)C(N)=O.F | 49.2 | 13.2 |
| C[C@@](Br)(C(=N)O)[C@H](F)S | 49.9 | 14.4 |
| Br.C=C(C(N)=O)C(F)S | 54.0 | 20.6 |
| NC(=O)[C@@H](CBr)[C@H](F)S | 76.0 | 1.0 |

* * *

C/C=C(\Cl)P(N)CNO

| product | barrier (kcal/mol) | reaction energy (kcal/mol) |
|---|---|---|
| C=NO.CC/C(Cl)=P/N | 38.5 | 12.6 |
| CCC1(Cl)ONCP1N | 49.6 | -12.8 |
| C/C=C(\Cl)P(N)C=N.O | 56.3 | -24.6 |
| C/C=C(\Cl)P(N)O.C=N | 58.1 | -32.3 |
| C=N.CC(O)/C(Cl)=P/N | 61.3 | -10.7 |
| C=C/C(Cl)=P/CNO.N | 66.2 | 31.8 |

* * *

CC[C@@]12C[C@]1(N)CNO2

| product | barrier (kcal/mol) | reaction energy (kcal/mol) |
|---|---|---|
| CCC(=O)CC1(N)CN1 | 29.4 | -36.5 |
| CC[C@@H]1C[C@]2(N)CN2O1 | 78.3 | -1.6 |